Computed activation energies (gas phase, electronic energies; machine-learned potential)

C[CH:1](C#[N:2])[CH2:3]/C=[CH:4]/[SiH3]>>C[CH:1]=C=[N:2][CH:4]([SiH3])C=[CH2:3]
broken C1–C3; formed N2–C4
Ea = 224 ± 2 kJ/mol

N#C[CH:2]([CH3:1])[CH2:3]/C=C/[SiH3]>>N#C[CH:2]=[CH2:1].[SiH3]/C=C/[CH3:3]
broken C1–H4, C2–C3; formed C3–H4
Ea = 313 ± 9 kJ/mol

C[CH:1](C#[N:2])[CH2:3]/[CH:4]=C/[SiH3]>>C[CH:1]=C=[NH:2].[SiH3]C=[C:4]=[CH2:3]
broken C1–C3, C4–H5; formed N2–H5
Ea = 354 ± 2 kJ/mol

CC(C/[CH:3]=[CH:4]/[SiH3:5])[C:1]#[N:2]>>C[C@@H]1C[C@H:3]2[C:1]1=[N:2][SiH2:5][CH2:4]2
broken Si5–H6; formed C1–C3, N2–Si5, C4–H6
Ea = 356 ± 2 kJ/mol

CC(C#[N:1])C/[CH:2]=C/[SiH3]>>CC1[C][NH:1]/[C:2](=C\[SiH3])C1
broken C2–H3; formed N1–C2, N1–H3
Ea = 390 ± 3 kJ/mol

CC([C:1]#[N:2])[CH2:3]/C=[CH:4]/[SiH3]>>C[C@@H]1[C:1](=[NH:2])[C@H:4]([SiH3])C=[CH:3]1
broken C3–H5; formed C1–C4, N2–H5
Ea = 485 ± 9 kJ/mol